Partners for CC(=O)OC=N: lowest calculated barriers found (electronic energies, gas phase; reactants and products apart; ±0.5 kcal/mol)

cyclopentadiene: CC(=O)O[C@H]1N[C@H]2C=C[C@@H]1C2, barrier 25 kcal/mol, ΔE -15 kcal/mol
hydrogen chloride: CC(O)(Cl)OC=N, barrier 26 kcal/mol, ΔE -2 kcal/mol
silane: CC=O.O=CN[SiH3], barrier 32 kcal/mol, ΔE -23 kcal/mol
isoprene: CC(=O)OC1CC(C)=CCN1, barrier 32 kcal/mol, ΔE -33 kcal/mol
phosphine: CC(=O)OC(N)P, barrier 45 kcal/mol, ΔE -17 kcal/mol